Lowest calculated barriers found (gas phase, no zero-point energy; reactants and products apart; from a machine-learned potential, ±0.7 kcal/mol)

reaction, barrier, reaction energy (kcal/mol)
C/C(N)=C(\C)C(C)(F)S>>CC(=N)/C(C)=C(/C)S.F,27.6,+9.2
C1CNSSC1.CC(=O)SCN>>CC(O)(SCN)N1CCCSS1,44.8,+5.0